Calculated reactions (gas phase, electronic energies; closed-shell steps only)

reactant: CCC(C)(C)C(F)F
product: CC(C)=CF.CCF
barrier: 110.1 ± 0.6 kcal/mol

reactant: CCC(C)(C)C(F)F
product: CC/C(C)=C/F.CF
barrier: 111.5 ± 0.6 kcal/mol

---

reactant: CCC(C)(C)[Si](C)(C)C
product: C.C=C(CC)[Si](C)(C)C
barrier: 86.9 ± 2.1 kcal/mol

reactant: CCC(C)(C)[Si](C)(C)C
product: C=C.CC(C)[Si](C)(C)C
barrier: 107.8 ± 0.7 kcal/mol

reactant: CCC(C)(C)[Si](C)(C)C
product: C=C(C)[Si](C)(C)C.CC
barrier: 108.3 ± 0.6 kcal/mol

reactant: CCC(C)(C)[Si](C)(C)C
product: CCC(C)(C)C[SiH](C)C
barrier: 125.5 ± 2.2 kcal/mol

---

reactant: CCC(C)(C)OC(C)=O
product: C=C(C)CC.CC(=O)O
barrier: 46.0 ± 0.4 kcal/mol

reactant: CCC(C)(C)OC(C)=O
product: CC(=O)O.CC=C(C)C
barrier: 46.5 ± 0.4 kcal/mol

reactant: CCC(C)(C)OC(C)=O
product: C=C(O)OC(C)(C)CC
barrier: 73.0 ± 0.4 kcal/mol

reactant: CCC(C)(C)OC(C)=O
product: CC1(C)CCC(C)(O)O1
barrier: 86.3 ± 0.4 kcal/mol